Calculated reaction energies (gas phase, no zero-point energy; products apart; machine-learned potential, ±3 kJ/mol)

**O=C(Cl)[BH2-][N+]1=C[C@@H](Cl)[C@@H]1Cl**

| product | reaction energy (kJ/mol) |
|---|---|
| O=C(Cl)[BH2-][N+](/C=C/Cl)=C\Cl | -4 |
| OC1(Cl)[BH2-][N+]12C=C(Cl)C2Cl | +151 |
| Cl.O=C(Cl)[BH2-][N+]1=C(Cl)C=C1 | +189 |